Loss of formaldehyde, calculated (gas phase, no zero-point energy; products apart; closed-shell steps only; from a machine-learned potential)

barrier, reaction energy in kJ/mol
COC(=S)[C@H]1COC[C@H]1C → C=O.C[C@@H]1COC[C@@H]1[C]S: 366 ± 3, +314 ± 3
COCC1CCCNC1 → C=O.CC1CCCNC1: 368 ± 9, +32 ± 3
COCC#Cc1cccs1 → C=C=Cc1cccs1.C=O: 206 ± 3, +35 ± 3
OCCC#C[SiH3] → C=O.CC#C[SiH3]: 394 ± 2, +78 ± 2
CNN(CO)C(C)(F)F → C=O.CNNC(C)(F)F: 211 ± 3, +86 ± 3
CP(C)C#CCCO → C=O.CC#CP(C)C: 393 ± 2, +80 ± 2
COCC#CC[SiH3] → C=C=CC[SiH3].C=O: 212 ± 2, +43 ± 2
CON(C)C1CC1 → C=O.CC/C=N/C: 231 ± 2, -135 ± 2
C=C=C1CC(C)(CO)C1(C)C → C=C=C1CC(C)C1(C)C.C=O: 383 ± 2, +83 ± 2
CC#CCCO → C=C=CC.C=O: 204 ± 1, +97 ± 1
O=CC1OCS1 → C=O.O=C1CS1: 321 ± 2, +29 ± 2
CCC1=CC(C)=NC1OC → C=O.CCC1=CC(C)N=C1: 205 ± 3, +61 ± 3
BrC#CCC1CO1 → C=CC#CBr.C=O: 329 ± 9, +31 ± 2
C=C([C@H](C)N)[C@H](C)CO → C=C(CC)C(C)N.C=O: 399 ± 3, +95 ± 3
CO/C=C/C(F)(OC)ON → C=O.COC/C=C(\F)ON: 245 ± 3, +113 ± 3
O=C[N+]1(CF)[BH2-]C1 → C=O.FCN1BC1: 186 ± 2, +116 ± 2
COC(=C=S)C1CC1 → C=O.SC#CC1CC1: 213 ± 2, +79 ± 2
CON/C(=C\O)C(N)O → C=O.N=C(CO)C(N)O: 116 ± 3, -97 ± 3
CC#CCO → C#CC.C=O: 370 ± 1, +82 ± 1
OCCC#CCc1ccncc1 → C=C=CCc1ccncc1.C=O: 203 ± 4, +90 ± 4
COCC(C)(C#CF)C=N → C=O.CC(F)=C=C(C)C=N: 346 ± 3, -60 ± 3
C=C(CNC)N(C)CO → C=C(CNC)NC.C=O: 202 ± 3, +81 ± 3
N#CC(N)(CO)C(=O)NCS → C=O.N=C=C(N)C(=O)NCS: 226 ± 3, +189 ± 3
CC1=CC(C)(C=O)ON1 → C=O.Cc1cc(C)on1: 217 ± 3, -27 ± 3
OCC#Cc1cccs1 → C#Cc1cccs1.C=O: 343 ± 3, +85 ± 3